Lowest calculated barriers found (gas phase, electronic energies; reactants and products apart; closed-shell steps only; machine-learned potential)

Reactant: CC(C)[SiH2]O.SCCNCCl
Product: CC(C)[SiH](O)N(CCl)CCS.[H][H]
Barrier: 41 ± 1 kcal/mol
Reaction energy: -12 ± 1 kcal/mol

Reactant: CC(C)[SiH2]O.SCCNCCl
Product: CC(C)[Si@H](O)[C@H](S)CNCCl.[H][H]
Barrier: 79 ± 1 kcal/mol
Reaction energy: 4 ± 1 kcal/mol

Reactant: C#C[C@H](S)N[C@@H](C)C=C=C
Product: C#C[C@H]([S-])[NH2+][C@@H](C)C=C=C
Barrier: 30 ± 1 kcal/mol
Reaction energy: 17 ± 1 kcal/mol

Reactant: C#C[C@H](S)N[C@@H](C)C=C=C
Product: C=C=C[C@H](C)N[C@H]1SC1=C
Barrier: 64 ± 1 kcal/mol
Reaction energy: -16 ± 1 kcal/mol

Reactant: CC1(F)CSC1.N#CCO
Product: CC1(F)CSN=C(CO)C1
Barrier: 69 ± 2 kcal/mol
Reaction energy: -24 ± 1 kcal/mol

Reactant: CC1(F)CSC1.N#CCO
Product: N=C(CO)CC1(F)CSC1
Barrier: 92 ± 1 kcal/mol
Reaction energy: -11 ± 1 kcal/mol

Reactant: C[C@]12CS[C@H]1N2.OC1=NCC=C1
Product: C[C@]12CS[C@H]1N2[C@@H]1C=C(O)NC1
Barrier: 42 ± 1 kcal/mol
Reaction energy: -2 ± 1 kcal/mol

Reactant: CC1=CO[C@H](N)[C@@H]1F
Product: C[C@]1(C=O)[C@@H](F)[C@H]1N
Barrier: 42 ± 1 kcal/mol
Reaction energy: 20 ± 1 kcal/mol

Reactant: CC1=CO[C@H](N)[C@@H]1F
Product: C[C@@H](C=O)[C@@H](F)C=N
Barrier: 48 ± 1 kcal/mol
Reaction energy: 7 ± 1 kcal/mol

Reactant: C=C1CC(C)=CC1S
Product: C=C1C[C@]2(C)C[C@H]1S2
Barrier: 52 ± 2 kcal/mol
Reaction energy: 6 ± 1 kcal/mol

Reactant: C=C1CC(C)=CC1S
Product: C=CC/C(C)=C\C=S
Barrier: 57 ± 2 kcal/mol
Reaction energy: 14 ± 1 kcal/mol

Reactant: C=C1CC(C)=CC1S
Product: C=C1C[C@H](C)[C@H]2S[C@@H]12
Barrier: 58 ± 1 kcal/mol
Reaction energy: -3 ± 1 kcal/mol

Reactant: C=C1CC(C)=CC1S
Product: C=C1C[C@@]2(C)[C@@H](S)[C@@H]12
Barrier: 77 ± 1 kcal/mol
Reaction energy: 31 ± 1 kcal/mol

Reactant: C=C1CC(C)=CC1S
Product: C=C(C)CC(=C)C=S
Barrier: 80 ± 1 kcal/mol
Reaction energy: 14 ± 1 kcal/mol

Reactant: C/N=C1\CCCC1(N)O
Product: CN[C@]12CCC[C@@]1(N)O2
Barrier: 38 ± 1 kcal/mol
Reaction energy: 15 ± 1 kcal/mol

Reactant: C/N=C1\CCCC1(N)O
Product: C/N=C1\CCCC1=O.N
Barrier: 45 ± 1 kcal/mol
Reaction energy: 15 ± 1 kcal/mol

Reactant: C/N=C1\CCCC1(N)O
Product: CN[C@]12CCC[C@@]1(O)N2
Barrier: 50 ± 1 kcal/mol
Reaction energy: 19 ± 1 kcal/mol

Reactant: C/N=C1\CCCC1(N)O
Product: C/N=C1\CCCC1=N.O
Barrier: 57 ± 1 kcal/mol
Reaction energy: 14 ± 1 kcal/mol

Reactant: C/N=C1\CCCC1(N)O
Product: CCC/C(=N\C)C(N)=O
Barrier: 77 ± 2 kcal/mol
Reaction energy: -8 ± 1 kcal/mol

Reactant: NC[C@H](S)[C@H]1NC1=C=S
Product: NC/C(S)=C/NC#CS
Barrier: 44 ± 1 kcal/mol
Reaction energy: -10 ± 1 kcal/mol

Reactant: NC[C@H](S)[C@H]1NC1=C=S
Product: NC/C(S)=C/NC=C=S
Barrier: 62 ± 1 kcal/mol
Reaction energy: -20 ± 1 kcal/mol

Reactant: NC[C@H](S)[C@H]1NC1=C=S
Product: S=C1NC[C@H](S)[C@H]2N[C@H]12
Barrier: 63 ± 1 kcal/mol
Reaction energy: -7 ± 1 kcal/mol

Reactant: NC[C@H](S)[C@H]1NC1=C=S
Product: N/C=C/C1NC1=C=S.S
Barrier: 76 ± 2 kcal/mol
Reaction energy: 15 ± 1 kcal/mol

Reactant: COC(C)CO.ClC1(CBr)CO1
Product: C[C@H](CO)OCO[C@@](C)(Cl)CBr
Barrier: 65 ± 1 kcal/mol
Reaction energy: -35 ± 1 kcal/mol

Reactant: CC1(O)SCS1.N=C=NCC=N
Product: CC1(O/C(N)=N\CC=N)SCS1
Barrier: 27 ± 1 kcal/mol
Reaction energy: -16 ± 1 kcal/mol

Reactant: CC1(O)SCS1.N=C=NCC=N
Product: CC1(OC(=N)NCC=N)SCS1
Barrier: 31 ± 1 kcal/mol
Reaction energy: -20 ± 1 kcal/mol

Reactant: CCCC#CN(C)SC
Product: C=S.CCCC=C=NC
Barrier: 34 ± 1 kcal/mol
Reaction energy: 5 ± 1 kcal/mol

Reactant: N[C@H]1N[C@@](N)(F)N(N)SN1N
Product: F.N=C1NC(N)N(N)SN1N
Barrier: 14 ± 1 kcal/mol
Reaction energy: 8 ± 1 kcal/mol

Reactant: N[C@H]1N[C@@](N)(F)N(N)SN1N
Product: F.NC1=NC(N)N(N)SN1N
Barrier: 51 ± 1 kcal/mol
Reaction energy: 6 ± 1 kcal/mol

Reactant: N[C@H]1N[C@@](N)(F)N(N)SN1N
Product: N=CN(N)SN(N)C(N)(N)F
Barrier: 72 ± 1 kcal/mol
Reaction energy: -2 ± 1 kcal/mol